Calculated reaction energies (gas phase, no zero-point energy; reactants and products apart)

# ON1SN([SiH3])C12CO2
1. [O-]N1S[N+]([SiH3])=C1CO; energy change -0.76 ± 0.02 eV
2. ON1S2=NC12CO[SiH3]; energy change -1.35 ± 0.02 eV
3. COC1=[N+]([O-])SN1[SiH3]; energy change -0.39 ± 0.02 eV
4. ON1S[SiH2]NC12CO2; energy change -1.95 ± 0.02 eV

# C=C[C@](C)(F)[C@H]1N[C@@H]1O
1. C=C[C@](C)(F)[C@@H](N)C=O; energy change -0.80 ± 0.03 eV
2. C=CC(C)(F)[CH-]/[NH+]=C/O; energy change +1.16 ± 0.03 eV
3. C=CC(C)(F)CNC=O; energy change -1.45 ± 0.03 eV
4. C=C[C@](C)(F)[C@@H]1C=N1.O; energy change +1.03 ± 0.03 eV
5. C=C/C(C)=C1/NC1O.F; energy change +0.82 ± 0.03 eV
6. C=C=C(C)[C@H]1N[C@@H]1O.F; energy change +1.14 ± 0.03 eV
7. C[C@@H]1N2[C@H](O)[C@H]2[C@@]1(C)F; energy change +0.19 ± 0.03 eV
8. C=CC(C)(F)C1=CN1.O; energy change +2.44 ± 0.03 eV

# O[C@H]1[SiH2][C@H]1S
1. O=C[SiH2]CS; energy change -0.96 ± 0.02 eV

# C=C(Cl)OC(C#CC)CO
1. CC(=C=CCO)CC(=O)Cl; energy change -1.18 ± 0.03 eV
2. CC#C/C=C/O.CC(=O)Cl; energy change -0.51 ± 0.03 eV
3. C=C(Cl)OC=C=CC.C=O; energy change +1.07 ± 0.03 eV
4. C=C(Cl)OC1CO/C1=C/C; energy change -0.16 ± 0.03 eV
5. C=C(Cl)OC1C=C(C)OC1; energy change -1.21 ± 0.03 eV

# C/N=C(/OC)OC(Cl)Br
1. C/N=C(\Cl)OC.O=CBr; energy change +0.14 ± 0.03 eV
2. CN(C)C(=O)OC(Cl)Br; energy change -1.13 ± 0.03 eV

# N=C[C@@H]1[C@@H]2O[C@H]12.NOC(N)=C=S
1. N=C(ON)C(=S)[C@H](N)[C@H]1[C@H]2O[C@H]21; energy change -1.96 ± 0.04 eV

# C=CPC.CCO/C=N\O
1. CCO[C@H](N=O)[C@H](C)PC; energy change -0.40 ± 0.03 eV

# C1OC2PN12
1. C=NPC=O; energy change -1.33 ± 0.02 eV
2. [PH-][N+]1=COC1; energy change +0.42 ± 0.02 eV
3. C1=[PH]=N1.C=O; energy change +0.12 ± 0.02 eV
4. OCN1C=P1; energy change +0.05 ± 0.02 eV